Lowest calculated barriers found (gas phase, electronic energies; reactants and products apart; closed-shell steps only)

Reactions of CCCN(S)[C@H](C)[C@H](Br)C=N
1. CCCN1S[C@H](N)[C@@H](Br)[C@H]1C; Ea = 33.4 ± 0.8 kcal/mol, energy change -15.6 ± 0.8 kcal/mol
2. C=CN(S)CCC.N/C=C\Br; Ea = 52.6 ± 0.8 kcal/mol, energy change 20.2 ± 0.8 kcal/mol
3. C/C=C\Br.CCCN(S)C=N; Ea = 75.8 ± 0.8 kcal/mol, energy change 11.0 ± 0.8 kcal/mol


Reactions of CC(=N)SCC(=O)C(=O)Cl
1. CC1=NC(=O)CS1.Cl.[C-]#[O+]; Ea = 21.2 ± 0.7 kcal/mol, energy change -4.1 ± 0.7 kcal/mol
2. CC(=N)S/C=C(\O)C(=O)Cl; Ea = 22.6 ± 0.7 kcal/mol, energy change 1.2 ± 0.7 kcal/mol
3. CC(=N)SCC(=O)Cl.[C-]#[O+]; Ea = 33.4 ± 0.7 kcal/mol, energy change -0.4 ± 0.7 kcal/mol  (loss of carbon monoxide)
4. CC1=NC(O)(C(=O)Cl)CS1; Ea = 33.5 ± 0.7 kcal/mol, energy change -12.9 ± 0.7 kcal/mol
5. C=C1NC(O)(C(=O)Cl)CS1; Ea = 42.2 ± 0.7 kcal/mol, energy change -0.8 ± 0.7 kcal/mol


Reactions of C/N=C1/CCN1.FC1SC1=C=S
1. CN(C1=[NH+]CC1)C(F)C([S-])=C=S; Ea = 8.0 ± 0.8 kcal/mol, energy change -25.7 ± 0.8 kcal/mol
2. C=N[C@]1(C(=S)[C@@H]2S[C@H]2F)CCN1; Ea = 35.3 ± 0.8 kcal/mol, energy change -28.9 ± 0.8 kcal/mol  (addition)
3. CN1[C@]2(CCN2)C(=S)[C@]12S[C@H]2F; Ea = 41.6 ± 2.2 kcal/mol, energy change -24.9 ± 0.8 kcal/mol  ([2+2] cycloaddition)


Reactions of C=C1CCCC(O)C1=C=O
1. O=C1CC2=C1C(O)CCC2; Ea = 27.5 ± 0.4 kcal/mol, energy change 0.2 ± 0.4 kcal/mol  (ring closure (ring of 4))
2. CC(=C=C=O)CCCC=O; Ea = 55.9 ± 0.4 kcal/mol, energy change 23.0 ± 0.4 kcal/mol
3. C=C(C=C=O)CCCC=O; Ea = 63.9 ± 0.4 kcal/mol, energy change 9.4 ± 0.4 kcal/mol
4. C=C1CCC[C@H]2OC(=O)[C@@H]12; Ea = 69.4 ± 0.4 kcal/mol, energy change -14.1 ± 0.4 kcal/mol
5. C=CC(O)C(=C=O)C(=C)C; Ea = 76.0 ± 0.4 kcal/mol, energy change 21.3 ± 0.4 kcal/mol
6. CC12CCCC(O)=C1C2=O; Ea = 78.5 ± 0.4 kcal/mol, energy change 25.5 ± 0.4 kcal/mol
7. C=C(CCC)C(=C=O)C=O; Ea = 89.0 ± 0.4 kcal/mol, energy change 5.4 ± 0.4 kcal/mol


Reactions of CC1=CCC1/N=N/NO
1. C=C/C(C)=C/N=N/NO; Ea = 31.2 ± 0.6 kcal/mol, energy change -12.7 ± 0.6 kcal/mol  (ring opening)
2. CC1=CCC1N/N=N/O; Ea = 40.9 ± 0.6 kcal/mol, energy change -8.5 ± 0.6 kcal/mol  ([1,3] hydrogen shift)
3. C=C/C(C)=C\N=N\NO; Ea = 42.3 ± 0.6 kcal/mol, energy change -12.1 ± 0.6 kcal/mol  (ring opening)
4. C=C=CC/C=N/NNO; Ea = 57.7 ± 0.7 kcal/mol, energy change 16.9 ± 0.7 kcal/mol


Reactions of C=C(NCCl)C(C)Cl
1. C=NC(=C)C(C)Cl.Cl; Ea = 30.0 ± 0.6 kcal/mol, energy change 18.8 ± 0.6 kcal/mol  (loss of hydrogen chloride)
2. C=CC(=C)NCCl.Cl; Ea = 53.8 ± 0.6 kcal/mol, energy change 16.4 ± 0.6 kcal/mol  (loss of hydrogen chloride)
3. C[C@H]1C[C@@]1(Cl)NCCl; Ea = 56.7 ± 0.6 kcal/mol, energy change 11.5 ± 0.6 kcal/mol
4. C/C(=N/CCl)C(C)Cl; Ea = 65.0 ± 0.6 kcal/mol, energy change 2.2 ± 0.6 kcal/mol  ([1,3] hydrogen shift)
5. C=C([NH2+]CCl)[C-](C)Cl; Ea = 76.5 ± 0.6 kcal/mol, energy change 59.6 ± 0.6 kcal/mol  ([1,3] hydrogen shift)


Reactions of CCC/C(O)=C(\C)SNS
1. CCCC(=O)C(C)=S.NS; Ea = 24.9 ± 0.7 kcal/mol, energy change 4.6 ± 0.7 kcal/mol
2. CCCC(O)C(C)=S.N=S; Ea = 36.0 ± 0.7 kcal/mol, energy change 29.6 ± 2.1 kcal/mol
3. C=C.C=C(O)C(C)SNS; Ea = 67.3 ± 0.7 kcal/mol, energy change 30.8 ± 0.7 kcal/mol  (loss of ethylene)
4. CCCC(=O)C(C)SNS; Ea = 67.6 ± 0.7 kcal/mol, energy change -5.2 ± 0.7 kcal/mol


Reactions of C=C(CC)COC(C)N
1. CC[C@]1(C)CO[C@H](C)N1; Ea = 55.5 ± 0.6 kcal/mol, energy change -15.1 ± 0.6 kcal/mol
2. C=C(CC)CO.CC=N; Ea = 57.0 ± 0.6 kcal/mol, energy change 15.8 ± 0.6 kcal/mol
3. C=C(CC)CN.CC=O; Ea = 75.2 ± 0.6 kcal/mol, energy change 10.5 ± 0.6 kcal/mol  (loss of acetaldehyde)
4. CC[C@H]1C[C@H]1O[C@H](C)N; Ea = 78.3 ± 0.6 kcal/mol, energy change 6.3 ± 0.6 kcal/mol


Reactions of CCN(C)[Si](C)(F)SNN
1. CCN(C)[Si](C)(F)S.N=N; Ea = 37.7 ± 0.7 kcal/mol, energy change 8.4 ± 0.7 kcal/mol
2. [CH2-][Si](F)(SNN)[NH+](C)CC; Ea = 67.3 ± 0.7 kcal/mol, energy change 48.0 ± 0.7 kcal/mol  ([1,3] hydrogen shift)
3. C=C.CN[Si](C)(F)SNN; Ea = 77.4 ± 0.7 kcal/mol, energy change 22.1 ± 0.7 kcal/mol  (loss of ethylene)
4. C=NCC.C[SiH](F)SNN; Ea = 77.8 ± 0.7 kcal/mol, energy change 45.0 ± 0.7 kcal/mol


Reactions of N#CC(=O)N1NN1
1. N#C/C([O-])=N/[NH+]=N; Ea = 28.6 ± 0.5 kcal/mol, energy change -35.5 ± 0.5 kcal/mol  (ring opening)


Reactions of C/N=N\C1=CC1.COC(Cl)C=O
1. CO[C@H](Cl)[C@@H]1O[C@H]2CC2=NN1C; Ea = 29.2 ± 0.9 kcal/mol, energy change -34.9 ± 0.8 kcal/mol  ([4+2] cycloaddition)


Reactions of CC(C#N)CNCO
1. C=O.CC(C#N)CN; Ea = 44.7 ± 0.6 kcal/mol, energy change 17.8 ± 0.6 kcal/mol  (loss of formaldehyde)
2. C=NCC(C)C#N.O; Ea = 58.7 ± 0.6 kcal/mol, energy change 12.1 ± 0.6 kcal/mol  (loss of water)
3. C=NCO.CC=C=N; Ea = 59.1 ± 0.6 kcal/mol, energy change 50.2 ± 0.6 kcal/mol
4. CC1CN(CO)C1=N; Ea = 89.9 ± 0.6 kcal/mol, energy change 10.2 ± 0.6 kcal/mol
5. CC(=C=N)CNCO; Ea = 96.0 ± 0.6 kcal/mol, energy change 28.3 ± 0.6 kcal/mol
6. C[C@H]1CN[C@H](O)C1=N; Ea = 98.3 ± 0.6 kcal/mol, energy change 1.3 ± 0.6 kcal/mol
7. C=NCO.CCC#N; Ea = 106.5 ± 0.6 kcal/mol, energy change 22.7 ± 0.6 kcal/mol